Easiest computed reactions found for CN(C)CN=C=N, by partner (gas phase, electronic energies; relative to separate molecules; closed-shell steps only; ±0.7 kcal/mol)

| partner | products | barrier (kcal/mol) | reaction energy (kcal/mol) |
|---|---|---|---|
| hydrogen bromide | CN(C)C/N=C(/N)Br | 6.6 | -19.6 |
| ozone | C=NC(=N)OOON(C)C | 15.7 | -15.8 |
| phosphaethene | CPN(C#N)CN(C)C | 17.7 | -38.9 |
| vinyl alcohol | CN(C)CNC(=N)CC=O | 20.6 | -31.2 |
| methanethiol | CS/C(N)=N\CN(C)C | 33.4 | -21.4 |
| methyl hydroperoxide | COO/C(N)=N\CN(C)C | 34.4 | -20.0 |
| silane | CN(C)CN([SiH3])C=N | 35.8 | -41.3 |
| pyrrole | CN(C)/C=N/C(=N)C1CC=CN1 | 38.6 | -13.8 |
| nitric acid | CN(C)CN1ON(O)OC1=N | 52.7 | +22.9 |